Loss of hydrogen cyanide: 6 computed examples (electronic energies, gas phase; products apart; closed-shell steps only; machine-learned potential)

barrier, reaction energy in kcal/mol
C=C(C)OC(=C=CC)OC=N | C#N.C=C(C)OC(=O)/C=C\C | 26.7 ± 0.8 | -33.6 ± 0.8
C=CC(C)(C=N)/C=C/CC | C#N.C/C=C(C)/C=C/CC | 41.6 ± 0.7 | +1.5 ± 0.7
N#CC(=O)BN | C#N.N=[BH-]C#[O+] | 44.6 ± 0.4 | +45.1 ± 0.4
N=CC#COPS | C#COPS.C#N | 92.6 ± 0.5 | +11.2 ± 0.5
C=CC(C)(C=N)/C=C/CC | C#N.C=CC(C)/C=C/CC | 93.0 ± 0.8 | +8.7 ± 0.7
C#CCCCCC=N | C#CCCCC.C#N | 107.8 ± 2.1 | +8.6 ± 0.6